Easiest reactions found, calculated (electronic energies, gas phase; reactants and products apart; closed-shell steps only; machine-learned potential)

**CCC(Cl)(Br)CN**

| product | barrier (kcal/mol) | reaction energy (kcal/mol) | kind |
|---|---|---|---|
| Br.C/C=C(\Cl)CN | 47.7 ± 0.5 | 19.0 ± 0.6 | loss of hydrogen bromide |
| Br.CC/C(Cl)=C/N | 50.4 ± 0.5 | 14.1 ± 0.5 | loss of hydrogen bromide |
| Br.CC/C(Cl)=C\N | 52.9 ± 0.5 | 17.6 ± 0.5 | loss of hydrogen bromide |
| CCC(N)(Br)CCl | 53.4 ± 0.5 | -5.1 ± 0.5 |  |
| C/C=C(/Br)CN.Cl | 54.1 ± 0.5 | 19.4 ± 0.5 | loss of hydrogen chloride |
| CC[C@H](Cl)[C@H](N)Br | 56.3 ± 0.5 | -5.1 ± 0.5 |  |
| CC(Cl)(CN)CBr | 69.7 ± 0.6 | -3.0 ± 0.5 |  |

---

**N/C(=C/O)CSS**

| product | barrier (kcal/mol) | reaction energy (kcal/mol) | kind |
|---|---|---|---|
| NC1(CO)CS1=S | 18.5 ± 0.5 | 8.1 ± 0.5 |  |
| C=C(N)C=O.SS | 36.9 ± 0.5 | 9.3 ± 0.5 |  |
| N=C(CO)CSS | 66.2 ± 0.5 | -1.3 ± 0.5 | [1,3] hydrogen shift |
| N/C(C=O)=C/SS.[H][H] | 67.6 ± 0.5 | 22.0 ± 0.5 | loss of hydrogen |
| NC(C=O)CSS | 67.8 ± 0.5 | -5.7 ± 0.5 | [1,3] hydrogen shift |

---

**CCSC#CC(C)ON**

| product | barrier (kcal/mol) | reaction energy (kcal/mol) | kind |
|---|---|---|---|
| C=C.CC(C=C=S)ON | 42.5 ± 0.6 | 13.5 ± 0.6 | loss of ethylene |
| CC=C=CSCC.N=O | 47.6 ± 0.7 | 25.1 ± 0.6 |  |
| CCSC#C[C-](C)O[NH3+] | 63.5 ± 0.6 | 55.1 ± 0.6 | [1,3] hydrogen shift |

---

**CC(C)(C)C(S)(/C=C/F)[SiH2]Br**

| product | barrier (kcal/mol) | reaction energy (kcal/mol) | kind |
|---|---|---|---|
| CC(C)(C)/C(=C/CF)S[SiH2]Br | 44.4 ± 0.8 | -18.9 ± 0.8 |  |
| CC(C)(C)[C@]1(S)[C@@H](CF)[Si@@H]1Br | 46.8 ± 0.8 | 6.2 ± 0.8 |  |
| CC(C)(C)[C@]1([SiH2]Br)C[C@@H](F)S1 | 65.0 ± 2.1 | -8.7 ± 0.8 |  |

---

**C1=C(C2CCC2)C1.c1ccoc1**

| product | barrier (kcal/mol) | reaction energy (kcal/mol) | kind |
|---|---|---|---|
| C1=C[C@@H]2O[C@H]1[C@]1(C3CCC3)C[C@H]21 | 16.1 ± 0.5 | -28.9 ± 0.5 | [4+2] cycloaddition |
| C1=C[C@H]([C@H]2CC2=C2CCC2)CO1 | 43.0 ± 2.1 | -19.8 ± 0.5 | addition |
| C1=C[C@H]([C@@H]2C[C@H](C3=CC3)C2)OC1 | 68.9 ± 0.5 | -6.3 ± 0.5 | addition |

---

**Cl.FC(F)C1=CC1**

| product | barrier (kcal/mol) | reaction energy (kcal/mol) | kind |
|---|---|---|---|
| F.F/C=C1/CC1Cl | 34.8 ± 0.5 | -11.7 ± 0.5 |  |
| FC(F)[C@H]1C[C@@H]1Cl | 37.0 ± 0.5 | -45.2 ± 0.5 | addition |
| FC(F)C1(Cl)CC1 | 37.5 ± 0.5 | -45.1 ± 0.5 | addition |
| F.FC(Cl)C1=CC1 | 44.2 ± 0.5 | 0.7 ± 0.5 |  |
| C/C=C(\Cl)C(F)F | 47.9 ± 0.5 | -52.6 ± 0.5 |  |

---

**C#CO[SiH2]C.CN1CCC1=O**

| product | barrier (kcal/mol) | reaction energy (kcal/mol) | kind |
|---|---|---|---|
| C#CO[SiH2]N(C)CCC(C)=O | 58.1 ± 0.8 | -22.1 ± 0.8 |  |

---

**NC(=O)C1=CC1.O=[N+]([O-])O**

| product | barrier (kcal/mol) | reaction energy (kcal/mol) | kind |
|---|---|---|---|
| NC(O)(O[N+](=O)[O-])C1=CC1 | 7.8 ± 0.7 | 5.2 ± 0.7 | addition |
| NC(=O)[C@]12C[C@H]1ON(O)O2 | 23.2 ± 0.7 | -33.6 ± 0.7 | [3+2] cycloaddition |